Isomers by computed energy, kcal/mol (electronic energies, gas phase; best shapes found; ±0.6 kcal/mol)

| isomer | energy |
|---|---|
| C[C@H]1CC=N[C@H]1Br | 0.0 |
| C[C@@H]1C=N[C@H](Br)C1 | 0.1 |
| [C-]#[N+]C(Br)C(C)C | 19.1 |

---

| isomer | energy |
|---|---|
| O=C1CSC[C@H](O)[C@H]1Cl | 0.0 |
| CC(=O)C(Cl)C(=O)CS | 8.6 |
| CSCC(=O)C(Cl)C=O | 13.6 |
| O=CCSCC(=O)CCl | 16.0 |
| O=CCSC/C(O)=C\Cl | 23.0 |
| O/C=C/SC/C(O)=C\Cl | 30.6 |

---

| isomer | energy |
|---|---|
| CCO/C=C\C#N | 0.0 |
| CCC(=C=N)C=O | 5.0 |
| CCOC=C=C=N | 35.1 |

---

| isomer | energy |
|---|---|
| C=CC(=S)/N=C(\N)CN | 0.0 |
| C/C=C1\N=C(CN)NS1 | 7.0 |
| C=CC1=NC(CN)NS1 | 10.5 |
| C=C[C-]1NC(CN)N=[S+]1 | 39.3 |
| C=CC1=[NH+][C-](CN)NS1 | 51.6 |

---

| isomer | energy |
|---|---|
| O=C(F)C#CCl | 0.0 |
| O=C(Cl)C#CF | 17.9 |
| O=C1C(F)=C1Cl | 20.8 |

---

| isomer | energy |
|---|---|
| NCC1=CCCCO1 | 0.0 |
| C=CCCC(=O)CN | 3.0 |
| NC/C=C/CCC=O | 9.3 |
| C=CC/C=C(\O)CN | 11.4 |
| C1CCC2(CN2)OC1 | 12.1 |
| NC=C=CCCCO | 29.8 |